Calculated reactions (gas phase, electronic energies; closed-shell steps only; machine-learned potential, ±2 kJ/mol)

reactant: CC[C@@H:1]([SH:2])[C@H:3](C)C1CC1
product: CC[CH:1]=[S:2].C[CH2:3]C1CC1
bonds: broken C1–C3, S2–H4; formed C3–H4
barrier: 322 kJ/mol

* * *

reactant: C[C@@H]1[C:1](C)(C)[C@:2]1(C)[OH:3]
product: CC([CH:1](C)C)[C:2](C)=[O:3]
bonds: broken C1–C2, O3–H4; formed C1–H4
barrier: 284 kJ/mol

reactant: C[C@H]1C(C)(C)[C@@:1]1([CH3:2])[OH:3]
product: CC1C(C)(C)[C:1]1=[O:3].[CH4:2]
bonds: broken C1–C2, O3–H4; formed C2–H4
barrier: 396 kJ/mol

* * *

reactant: COC/C=[C:1]1\[CH2:2][CH:3](N)[O:4]1
product: COCC=[C:1]=[O:4].N[CH:3]=[CH2:2]
bonds: broken C1–C2, C3–O4
barrier: 136 kJ/mol

reactant: COC/[CH:1]=C1\C[CH:2]([NH2:3])[O:4]1
product: COC[CH2:1]C(C[CH:2]=[NH:3])=[O:4]
bonds: broken C2–O4, N3–H5; formed C1–H5
barrier: 138 kJ/mol

reactant: NC1C/[C:4](=C\[CH2:3][O:2][CH3:1])O1
product: N[C@H]1C[C@@H:4](C=[CH2:3])O1.[CH2:1]=[O:2]
bonds: broken C1–H5, O2–C3; formed C4–H5
barrier: 212 kJ/mol

reactant: C[O:1][CH2:2]/C=C1/OC(N)[CH2:3]1
product: C[OH:1].NC1OC(C=[CH2:2])=[CH:3]1
bonds: broken O1–C2, C3–H4; formed O1–H4
barrier: 256 kJ/mol

* * *

reactant: C=[C:1]([CH3:2])[O:3]C(ON)=[O:4]
product: C=[C:1]=[CH2:2].NOC(=[O:3])[OH:4]
bonds: broken C1–O3, C2–H5; formed O4–H5
barrier: 242 kJ/mol

reactant: C[C:2](OC(=O)O[NH2:3])=[CH2:1]
product: C[C:2]1([CH3:1])OC(=O)O[NH:3]1
bonds: broken N3–H4; formed C1–H4, C2–N3
barrier: 244 kJ/mol

reactant: C[C:2](=[CH2:1])[O:3]C(=O)ON
product: C[C:2]#[CH:1].NOC(=O)[OH:3]
bonds: broken C1–H4, C2–O3; formed O3–H4
barrier: 299 kJ/mol

reactant: NO[C:3](OC(=[CH2:1])[CH3:2])=[O:4]
product: NO[C:3]1([OH:4])OC(=[CH2:2])[CH2:1]1
bonds: broken C2–H5; formed C1–C3, O4–H5
barrier: 339 kJ/mol